Lowest calculated barriers found (electronic energies, gas phase; relative to separate molecules; closed-shell steps only; ±0.7 kcal/mol)

product, barrier, reaction energy (kcal/mol)

C=CCCBr.CC(=O)NN
C/C(=N/N)OC(C)CCBr	43	-5  (addition)
C/C(=N/N)OCCCCBr	46	-3  (addition)
CC(=O)N(N)C(C)CCBr	57	-23  (addition)
CC(=O)NNC(C)CCBr	76	-22  (addition)
CC(CCBr)CC(=O)NN	85	-26  (addition)